C=C/C=C/N(C)C with 6 partners: lowest computed barriers found (gas phase, no zero-point energy; relative to separate molecules)

| partner | products | barrier (kcal/mol) | reaction energy (kcal/mol) |
|---|---|---|---|
| formaldehyde oxide | C=C[C@@H]1COO[C@H]1N(C)C | -3.2 ± 0.7 | -59.9 ± 0.7 |
| hydrogen chloride | C=CCC(Cl)N(C)C | 7.9 ± 0.6 | -14.7 ± 0.6 |
| nitrone | CN(C)/C=C/C1CON(C)C1 | 18.3 ± 0.8 | -25.9 ± 0.8 |
| 1,3-butadiene | C=C[C@@H]1CCC=C[C@@H]1N(C)C | 19.5 ± 0.8 | -30.4 ± 0.8 |
| phenol | CN(C)[C@@H]1C=CC[C@@H]2C(O)=CC=C[C@@H]21 | 40.5 ± 1.2 | 0.1 ± 1.0 |
| methanethiol | C/C=C\C(CS)N(C)C | 49.2 ± 0.6 | -13.4 ± 0.6 |